Hydrogen shift, carried by another molecule, calculated reaction energy and barrier (gas phase, electronic energies; relative to the pair in contact; products in contact; ±0.5 kcal/mol)

reaction energy, barrier in kcal/mol
COCCC(=O)O.[Br-] → COCC=C(O)O.[Br-]: 12.9, 41.1
CC(=O)[O-].O=C(O)CF → CC(=O)[O-].OC(O)=CF: 10.4, 22.1
O=C(O)CCF.[Cl-] → OC(O)=CCF.[Cl-]: 12.2, 32.1
C=CCC(=O)O.[Br-] → C=CC=C(O)O.[Br-]: 20.6, 46.2